Lowest calculated barriers found (electronic energies, gas phase; reactants and products apart; closed-shell steps only; machine-learned potential)

reaction, barrier, reaction energy (eV)
COC(C)(F)SC -> C=C(OC)SC.F | 1.96 ± 0.02 | 0.83 ± 0.02
COC(C)(F)SC -> C=C(F)OC.CS | 2.86 ± 0.02 | 1.14 ± 0.02
COC(C)(F)SC -> C=C(F)SC.CO | 3.38 ± 0.02 | 1.18 ± 0.02
COC(C)(F)SC -> CF.COC(C)=S | 3.71 ± 0.02 | 0.65 ± 0.02
CCC#CN.CS/C(S)=C/Cl -> CC=C=C(N)[C@H](Cl)[C@@H](S)SC | 1.42 ± 0.03 | -1.09 ± 0.03
C[C@]12CC[C@@]1(ON)O2 -> CC1(ON)CCC1=O | 2.17 ± 0.02 | -1.09 ± 0.02
C[C@]12CC[C@@]1(ON)O2 -> C=C1CCC1(O)ON | 2.42 ± 0.02 | -0.60 ± 0.02
C[C@]12CC[C@@]1(ON)O2 -> CC1(O)CC=C1ON | 2.54 ± 0.02 | -0.39 ± 0.02
C[C@]12CC[C@@]1(ON)O2 -> C=CC(C)C(=O)ON | 2.66 ± 0.02 | -1.78 ± 0.02
C[C@]12CC[C@@]1(ON)O2 -> CC1=CCC1(O)ON | 2.69 ± 0.03 | -0.59 ± 0.02
C/C=C(\C#CO)COC -> C=CC(=C=CO)COC | 1.96 ± 0.02 | -0.23 ± 0.02
C/C=C(\C#CO)COC -> C/C=C1/COC/C1=C/O | 2.57 ± 0.09 | -1.52 ± 0.02
C/C=C(\C#CO)COC -> C/C=C(\C=C=O)COC | 2.57 ± 0.02 | -1.30 ± 0.02
C/C=C(\C#CO)COC -> C/C=C1\C(=C/O)C1OC | 2.76 ± 0.02 | 0.22 ± 0.02